Calculated barriers (electronic energies, gas phase; relative to separate molecules; closed-shell steps only)

product, barrier (kcal/mol)

From C/C=C(/CNN)OCC(C)=O
C/C=C(/CNN)O/C=C(\C)O	68.9 ± 0.8  ([1,3] hydrogen shift)
C/C=C(/C=N)OCC(C)=O.N	69.9 ± 0.8  (loss of ammonia)
CC(=O)CO.CC=C=CNN	83.9 ± 0.8
C/C=C\OCC(C)=O.C=NN	95.1 ± 0.8

* * *

From COCSOPC
COC=S.CPO	52.8 ± 0.5
C=O.CPOSC	76.5 ± 0.5  (loss of formaldehyde)

* * *

From COC[C@H](N)C(=O)[C@@H](C)F
COC[C@@H]1N[C@@]1(O)[C@@H](C)F	65.4 ± 0.7
COCC(N)/C(O)=C(/C)F	78.0 ± 0.7  ([1,3] hydrogen shift)

* * *

From CC(C#N)CS.OC1=CN1
C[C@H](CS)C1=N[C@@H]1C(=N)O	2.0 ± 0.7
C[C@H](CS)C(=N)[C@@H]1N=C1O	4.4 ± 0.7  (addition)
C[C@H](CS)C(=N)[C@H]1N=C1O	4.6 ± 0.7  (addition)
CC(=C=N[C@H]1N[C@@H]1O)CS	29.4 ± 0.7  (addition)
C[C@H](/C=N/[C@@H]1NC1=O)CS	33.9 ± 0.7  (addition)

* * *

From C=COC/C(=C\Cl)NC
C=C(NC)C(Cl)CC=O	37.9 ± 0.7  ([3,3] sigmatropic shift)
C=CO/C=C(/[CH-]Cl)[NH2+]C	78.6 ± 0.6  ([1,3] hydrogen shift)

* * *

From C/N=C\C1=CC1.C=C(N)COP
C=C(COP)NC(NC)C1=CC1	41.7 ± 2.2  (addition)

* * *

From C/C=C1/CCC(C)C1
C=CCCC(=C)CC	68.7 ± 0.4
C.C/C=C1\C=CCC1	93.8 ± 2.0  (loss of methane)
CC[C@@]12CC[C@@H](C1)C2	100.4 ± 0.3
C[C@H]1C[C@@H]2CC[C@H]1C2	131.4 ± 0.3

* * *

From CS[C@H](N)[C@@H](F)C(C)C
CSC(N)C=C(C)C.F	63.1 ± 0.6  (loss of hydrogen fluoride)
CSC(N)(F)CC(C)C	72.5 ± 0.6
CS[C@@H](F)[C@H](N)C(C)C	94.7 ± 0.7
CSCC(N)(F)C(C)C	123.2 ± 0.6

* * *

From F[C@H]1[C@H]2CC[C@@H]1S2
F[C@H]1C=CC[C@@H]1S	55.8 ± 2.1
F[C@H]1[C@H]2CC[C@@]12S	79.0 ± 2.1

* * *

From CCC(C)(O)N(C[SiH3])SC
CCC(C)=O.CSNC[SiH3]	43.4 ± 0.7
C=S.CCC(C)(O)NC[SiH3]	51.9 ± 0.7
C.CCC(=O)N(C[SiH3])SC	75.5 ± 0.7  (loss of methane)
CC.CSN(C[SiH3])C(C)=O	78.6 ± 0.7  (loss of ethane)

* * *

From BrC1CCNS1.N=CSC1CC1
N=CN1CCC(Br)S1.SC1CC1	43.0 ± 0.8

* * *

From C[C@H]1COP2[C@@H]1[C@H]2C
C=C[C@H]1POC[C@@H]1C	57.8 ± 2.1
CCC1=POCC1C	63.1 ± 0.6
C[C@H]1C[C@@H]1[C@@H](C)P=O	64.7 ± 2.1
CC1C=CP(C)OC1	66.0 ± 2.1
C[C@@H](C=O)[C@@H]1P[C@@H]1C	94.2 ± 0.7